Computed reactions and their energies (gas phase, electronic energies; products apart; closed-shell steps only; ±0.6 kcal/mol)

reaction, reaction energy (kcal/mol)
CC/C=C(\C)C(C)F -> C=C/C(C)=C/CC.F | 12.3
CC/C=C(\C)C(C)F -> CC[C@H]1[C@@H](C)[C@]1(C)F | 8.8
CC/C=C(\C)C(C)F -> C/C=C/C(C)=C/C.F | 9.8
CC/C=C(\C)C(C)F -> C.C=CC(=C)C(C)F | 20.0